Easiest reactions found, calculated (gas phase, electronic energies; reactants and products apart; closed-shell steps only; machine-learned potential, ±0.4 kcal/mol)

reaction, barrier, reaction energy (kcal/mol)
C#CCCl.O>>O/C=C/CCl,49.7,-30.8
C#CCCl.O>>C=C(O)CCl,50.0,-32.7
CP(C)CCl.O>>CCl.CP(C)O,70.6,-6.7
CP(C)CCl.O>>C.CP(O)CCl,79.7,-9.6
N#CCCCl.O>>N=C(O)CCCl,55.1,-9.8
N#CCCCl.O>>O/N=C/CCCl,92.4,31.1
CC(=O)CCCl.O>>CC(O)(O)CCCl,34.9,-9.0
CC(=O)CCCl.O>>CC(=O)O.CCCl,67.9,-10.1
CC(=O)CCCl.O>>C.O=C(O)CCCl,72.3,-10.9